Isomers, calculated energies in kJ/mol (gas phase, electronic energies; best shapes found)

| isomer | energy |
|---|---|
| C/C(S)=C(\C)CCC=O | 0 |
| C/C(S)=C(/C)CCC=O | 1 ± 3 |
| C=COC(C)(S)C(=C)C | 75 ± 3 |

| isomer | energy |
|---|---|
| CC=C=N/N=C/CO | 0 |
| C=NN=C=C(C)CO | 13 ± 2 |
| CC1=C=NNCCO1 | 57 ± 2 |
| CC#C/N=N\CCO | 78 ± 2 |
| CC#C/N=[NH+]\CC[O-] | 281 ± 2 |

| isomer | energy |
|---|---|
| C[C@H]1C[C@](F)(N=S)O1 | 0 |
| CC1=[O+]C(F)(N[S-])C1 | 92 ± 9 |
| CC([O-])CC(F)=[N+]=S | 128 ± 9 |

| isomer | energy |
|---|---|
| FC1(F)C=NCCN1 | 0 |
| FC1(F)CNCC=N1 | 2 ± 2 |
| FC1=NCCNC1F | 18 ± 2 |
| FC1(F)C2NCCN21 | 108 ± 2 |
| FC(F)=[N+]1[CH-]NCC1 | 214 ± 2 |
| FC1(F)C2[NH2+]C[CH-]N21 | 449 ± 2 |

| isomer | energy |
|---|---|
| O=CB1CS1 | 0 |
| O=C[BH-]1C=[S+]1 | 86 ± 2 |
| B1=COCS1 | 218 ± 8 |

| isomer | energy |
|---|---|
| CC(O)(Cl)CS | 0 |
| CC(S)(Cl)CO | 32 ± 2 |
| C[C-](CO)[SH+]Cl | 165 ± 2 |

| isomer | energy |
|---|---|
| N=C(O)C1=NC1 | 0 |
| O=C1NN2CC12 | 56 ± 2 |
| N=C(O)C1=CN1 | 129 ± 2 |
| N=NCC#CO | 163 ± 2 |
| C=C1[N-][NH+]=C1O | 206 ± 2 |
| [CH]N1C=C(O)N1 | 275 ± 2 |
| OC1=C2CN2N1 | 286 ± 2 |

| isomer | energy |
|---|---|
| C[C@H]1CC[C@@H](CC=N)S1 | 0 |
| CCC(C)S/C=C/C=N | 64 ± 3 |
| CCC(C)SC=C=CN | 145 ± 3 |

| isomer | energy |
|---|---|
| C=C1C=CC(=O)SN1 | 0 |
| C/C(C=C=C=O)=[NH+]/[S-] | 144 ± 2 |
| C=C(C=C=C=O)NS | 152 ± 2 |
| C=C1C=C=C(O)SN1 | 203 ± 2 |

| isomer | energy |
|---|---|
| CCC[C@H]1CC[C@H](N)C(=O)C1 | 0 |
| CCC[C@@H]1C=C(O)[C@@H](N)CC1 | 36 ± 3 |
| C=C1O[C@@H](CCC)CC[C@@H]1N | 84 ± 3 |